Calculated reactions, lowest barriers found (gas phase, electronic energies; reactants and products apart; closed-shell steps only; ±2 kJ/mol)

# FC(F)CBr.[N-]=[N+]=N
* Br.[N-]=[N+]=NCC(F)F, activation energy 250 kJ/mol; ΔE +6 kJ/mol
* N=NNC(Br)C(F)F, activation energy 275 kJ/mol; ΔE -28 kJ/mol
* [N-]=[N+](N)C(Br)C(F)F, activation energy 298 kJ/mol; ΔE +102 kJ/mol